Loss of acetylene, calculated (gas phase, no zero-point energy; closed-shell steps only; ±0.7 kcal/mol)

barrier in kcal/mol
C=CN(C)/C(CC)=N/C(=O)Br>>C#C.CC/C(=N\C)NC(=O)Br  63.9
C=CN(CC)C(=C)Br>>C#C.CC/N=C(/C)Br  66.2
C=COC(C)[SiH2]C>>C#C.C[SiH2]C(C)O  80.9
C=COC[C@@](F)(N=C)[C@H](C)F>>C#C.C=N[C@](F)(CO)[C@H](C)F  86.6